Computed activation energies (electronic energies, gas phase; relative to separate molecules; ±4 kJ/mol)

CNC(=[O:3])[SH:4].O=[S+]/C(=C\N[O-])[CH:2]=[CH2:1] → CNC([O:3][CH2:1][CH2:2]/C(=C/N[O-])[S+]=O)=[S:4] (addition): broken S4–H5; formed C1–O3, C2–H5; barrier 165 kJ/mol

C[NH:3]C(=O)S.O=[S+]/C(=C\N[O-])[CH:2]=[CH2:1] → C[N:3](C(=O)S)[CH2:1][CH2:2]/C(=C/N[O-])[S+]=O (addition): broken N3–H4; formed C1–N3, C2–H4; barrier 349 kJ/mol